Hydrogen transfer between molecules, calculated barrier and reaction energy (gas phase, electronic energies; relative to separate molecules; products in contact)

(barrier, reaction energy; eV)
C=C(NS)OC.CC(=S)C(=O)S | CC(=S)C(=O)[S-].CO/C(C)=[NH+]\S | 0.38 ± 0.04 | -0.36 ± 0.04
C1=NCCCO1.C=NCC#CS | C1=[NH+]CCCO1.C=NCC#C[S-] | -0.13 ± 0.04 | -0.24 ± 0.04
CC(Cl)CS.O=C1SCC1=S | CC(Cl)C=[SH+].OC1=C([S-])CS1 | 2.05 ± 0.09 | 1.80 ± 0.09
[CH2-][S+](C)C.c1cc[nH]c1 | C[S+](C)C.c1cc[n-]c1 | 0.13 ± 0.03 | -0.10 ± 0.03
CC(O)OP.CS[C]C1=CC1 | CC([O-])OP.C[S+]=C=C1CC1 | 0.40 ± 0.03 | 0.17 ± 0.04